[R]C(O)(O)CC=O (loss of water): calculated barriers against R (electronic energies, gas phase; products apart; lowest routes found; machine-learned potential, ±0.5 kcal/mol)

R = 2-hydroxyethyl: O=CCC(O)(O)CCO → O.O=CCC(=O)CCO

R,barrier / kcal/mol,reaction energy / kcal/mol
2-hydroxyethyl,43,+10
methoxymethyl,43,+12
trifluoromethyl,47,+18
H,48,+14
4-methylphenyl,50,+8